Computed reactant, transition state and product (gas phase, electronic energies; machine-learned potential, ±0.7 kcal/mol)

CC(C)[C@H]1C[C@H]1S(C)(=O)=O → CC(C)=CCC=S(C)(=O)O

24
reactant, positions in Å
C -1.279 1.110 -0.070
C -0.571 0.226 -1.067
C -0.966 -0.310 0.288
S 1.100 0.568 -1.474
C 0.942 1.644 -2.867
O 1.721 -0.643 -1.924
O 1.700 1.326 -0.412
C 0.007 -0.669 1.387
C 0.577 -2.063 1.154
C -0.710 -0.586 2.730
H -2.295 1.398 -0.289
H -0.658 1.863 0.395
H -1.112 -0.146 -1.926
H -1.804 -0.996 0.223
H 0.365 2.517 -2.577
H 1.957 1.932 -3.131
H 0.475 1.109 -3.688
H 0.825 0.053 1.381
H -0.227 -2.803 1.140
H 1.111 -2.119 0.207
H 1.265 -2.336 1.954
H -1.116 0.412 2.900
H -0.028 -0.820 3.547
H -1.536 -1.299 2.769

24
transition state, 65.3 kcal/mol above the reactant
C -1.582 0.267 -0.660
C -0.563 0.066 -1.751
C -1.170 -0.914 0.139
S 1.032 0.466 -1.606
C 1.320 2.180 -1.948
O 1.856 -0.258 -2.529
O 1.425 0.402 -0.156
C -0.347 -0.890 1.261
C 0.172 -2.202 1.805
C -0.450 0.226 2.285
H -2.589 0.190 -1.058
H -1.485 1.208 -0.125
H -0.774 -0.565 -2.597
H -1.343 -1.861 -0.361
H 0.678 2.783 -1.312
H 2.369 2.388 -1.747
H 1.089 2.340 -2.999
H 0.596 -0.359 0.487
H -0.493 -2.600 2.574
H 0.270 -2.946 1.016
H 1.153 -2.067 2.262
H -0.815 1.156 1.857
H 0.525 0.423 2.731
H -1.130 -0.069 3.087

24
product, 40.4 kcal/mol relative to the reactant
C -1.306 -0.017 -0.803
C -0.371 -0.034 -1.991
C -1.009 -1.125 0.172
S 1.098 0.599 -1.933
C 1.241 2.365 -1.790
O 2.001 0.218 -2.978
O 1.647 0.342 -0.450
C -0.612 -1.019 1.449
C -0.329 -2.245 2.269
C -0.425 0.276 2.186
H -2.320 -0.145 -1.186
H -1.302 0.952 -0.301
H -0.628 -0.435 -2.957
H -1.094 -2.124 -0.245
H 0.543 2.716 -1.034
H 2.263 2.620 -1.523
H 0.984 2.764 -2.767
H 1.238 -0.485 -0.137
H -1.008 -2.298 3.122
H -0.442 -3.154 1.683
H 0.685 -2.216 2.676
H -0.641 1.152 1.581
H 0.602 0.360 2.547
H -1.072 0.301 3.065

Bond lengths, start to saddle to product (Å; atoms in order): C2-C3 1.51, 2.21, 2.50; C8-H18 1.09, 1.33, 2.49; O7-H18 2.37, 1.30, 0.97


C/C=C(\CO)N(C)C=C=NS → C/C=C(\CO)N(C)CC#[N+][S-] ([1,4] hydrogen shift)

23
reactant, positions in Å
C 2.878 -0.418 1.280
C 1.491 -0.732 0.809
C 0.500 0.155 0.626
C 0.670 1.624 0.894
O 1.083 2.280 -0.306
N -0.804 -0.227 0.252
C -1.120 -1.635 0.184
C -1.458 0.578 -0.696
C -2.443 0.164 -1.471
N -3.455 -0.159 -2.096
S -3.347 -0.805 -3.687
H 3.070 0.649 1.343
H 3.076 -0.863 2.256
H 3.607 -0.836 0.586
H 1.299 -1.774 0.592
H -0.280 2.031 1.249
H 1.410 1.766 1.680
H 1.240 3.204 -0.101
H -0.640 -2.128 -0.670
H -2.198 -1.743 0.084
H -0.802 -2.121 1.102
H -1.107 1.593 -0.807
H -2.010 -0.768 -3.853

23
transition state, 33.5 kcal/mol above the reactant
C 2.917 -0.487 1.151
C 1.546 -0.808 0.645
C 0.562 0.070 0.385
C 0.700 1.546 0.609
O 1.014 2.182 -0.630
N -0.695 -0.358 -0.075
C -1.058 -1.757 -0.003
C -1.521 0.454 -0.811
C -2.985 0.437 -0.635
N -3.774 0.199 -1.532
S -3.223 -0.361 -2.999
H 3.105 0.580 1.230
H 3.090 -0.939 2.129
H 3.666 -0.899 0.474
H 1.357 -1.857 0.458
H -0.239 1.934 1.015
H 1.482 1.729 1.344
H 1.107 3.122 -0.469
H -0.563 -2.344 -0.779
H -2.135 -1.839 -0.143
H -0.793 -2.157 0.974
H -1.119 1.448 -0.979
H -1.783 -0.062 -2.107

23
product, -11.2 kcal/mol relative to the reactant
C 2.571 -0.268 1.781
C 1.402 -0.705 0.954
C 0.416 0.086 0.503
C 0.371 1.561 0.791
O 1.095 2.262 -0.223
N -0.708 -0.401 -0.209
C -0.800 -1.840 -0.365
C -0.914 0.285 -1.478
C -2.297 0.126 -1.937
N -3.390 -0.081 -2.274
S -4.907 -0.362 -2.738
H 2.621 0.810 1.906
H 2.548 -0.731 2.768
H 3.499 -0.582 1.303
H 1.373 -1.758 0.712
H -0.674 1.883 0.812
H 0.801 1.759 1.772
H 1.109 3.192 0.011
H 0.010 -2.251 -0.981
H -1.751 -2.081 -0.837
H -0.774 -2.312 0.614
H -0.696 1.345 -1.371
H -0.247 -0.098 -2.264

Bond lengths, start to saddle to product (Å; atoms in order): S11-H23 1.35, 1.72, 4.69; C8-H23 3.48, 1.42, 1.10


O=C(O)C[C@@H]1C[C@H]1c1ccccc1 → C[C@@H]1C[C@H]1c1ccccc1.O=C=O (loss of carbon dioxide)

25
reactant, positions in Å
C -0.457 -1.672 -0.626
C -0.007 -0.257 -0.900
C 0.792 -1.153 0.014
C -0.740 0.907 -0.346
C -0.705 2.126 -1.027
C -1.360 3.244 -0.523
C -2.063 3.163 0.673
C -2.106 1.954 1.359
C -1.451 0.837 0.854
C 2.130 -1.679 -0.451
C 2.441 -3.025 0.165
O 2.493 -4.056 -0.441
O 2.648 -3.016 1.506
H -1.333 -1.805 -0.008
H -0.342 -2.395 -1.420
H 0.430 -0.086 -1.875
H 0.718 -0.900 1.065
H -0.161 2.196 -1.959
H -1.320 4.178 -1.066
H -2.573 4.030 1.066
H -2.652 1.877 2.289
H -1.501 -0.095 1.402
H 2.123 -1.819 -1.529
H 2.927 -0.974 -0.203
H 2.574 -2.119 1.840

25
transition state, 70.8 kcal/mol above the reactant
C -0.291 -1.602 -0.668
C 0.146 -0.166 -0.812
C 0.834 -1.089 0.173
C -0.706 0.950 -0.336
C -0.695 2.165 -1.020
C -1.484 3.231 -0.600
C -2.298 3.099 0.517
C -2.317 1.892 1.208
C -1.531 0.828 0.786
C 2.231 -1.548 -0.102
C 2.327 -3.362 0.468
O 1.553 -4.060 -0.071
O 3.243 -3.345 1.334
H -1.243 -1.783 -0.189
H -0.044 -2.289 -1.463
H 0.719 0.062 -1.702
H 0.609 -0.892 1.213
H -0.064 2.275 -1.893
H -1.460 4.163 -1.148
H -2.912 3.925 0.846
H -2.948 1.776 2.079
H -1.566 -0.105 1.335
H 2.437 -1.729 -1.155
H 2.957 -0.776 0.220
H 3.006 -2.161 0.842

25
product, -12.8 kcal/mol relative to the reactant
C 0.190 -1.511 -0.684
C 0.428 -0.029 -0.877
C 1.283 -0.821 0.077
C -0.562 0.959 -0.386
C -0.798 2.122 -1.121
C -1.730 3.063 -0.697
C -2.443 2.858 0.478
C -2.210 1.707 1.224
C -1.281 0.767 0.796
C 2.720 -1.092 -0.274
C 1.020 -3.986 1.246
O 0.693 -4.616 0.329
O 1.349 -3.365 2.168
H -0.716 -1.789 -0.164
H 0.479 -2.173 -1.487
H 0.909 0.248 -1.807
H 1.087 -0.634 1.125
H -0.247 2.288 -2.039
H -1.899 3.953 -1.287
H -3.171 3.584 0.810
H -2.757 1.539 2.141
H -1.121 -0.123 1.392
H 2.821 -1.294 -1.340
H 3.353 -0.238 -0.033
H 3.104 -1.957 0.269

Bond lengths, start to saddle to product (Å; atoms in order): C10-C11 1.51, 1.90, 3.68; O13-H25 0.96, 1.30, 2.94; C10-H25 2.37, 1.37, 1.09